Isomers by computed energy, kcal/mol (gas phase, no zero-point energy; best shapes found; ±0.6 kcal/mol)

| isomer | energy |
|---|---|
| CN(O)c1n[nH]cc1O | 0.0 |
| CN(O)C1=NNCC1=O | 8.8 |
| CN(O)C1N=NCC1=O | 20.4 |
| CN(O)C1=C(O)CN=N1 | 23.1 |
| CN1OC2(O)CNN=C12 | 45.6 |
| CN(O)C1=NN2CC12O | 58.6 |